Lowest calculated barriers found (gas phase, electronic energies; reactants and products apart; machine-learned potential)

From CN(C)C(=N)F.FCC1C[SiH2]1

| product | reaction energy (kcal/mol) | barrier (kcal/mol) | kind |
|---|---|---|---|
| CN(C)[SiH2]CC(CF)C(=N)F | -44.7 ± 0.8 | 36.5 ± 0.8 |  |
| CN(C)[C@H](F)N[Si@@H]1C[C@@H]1CF | -31.1 ± 0.8 | 37.5 ± 0.8 | addition |
| CN(C)/C(F)=N\C[SiH2]CCF | -25.1 ± 0.8 | 66.1 ± 2.1 |  |
| CN(C)C[SiH2]C(CF)C(=N)F | -27.8 ± 0.8 | 74.6 ± 2.2 |  |

From C=C/C=C/SN

| product | reaction energy (kcal/mol) | barrier (kcal/mol) | kind |
|---|---|---|---|
| NSC1C=CC1 | 12.5 ± 0.4 | 41.7 ± 0.5 | ring closure (ring of 4) |
| NC/C=C\C=S | -1.2 ± 0.4 | 67.8 ± 0.4 | [1,5] shift of a group |
| C=C=CC=S.N | 20.9 ± 0.4 | 78.2 ± 0.5 | loss of ammonia |
| C/C=C\C1NS1 | 8.9 ± 0.4 | 81.0 ± 0.4 |  |